Calculated reactions, lowest barriers found (electronic energies, gas phase; products apart)

C=C(F)SC(F)C(=O)CC
  CC/C(=C/F)OCC(F)=S   barrier 42.2 ± 0.7 kcal/mol; energy change 15.3 ± 0.7 kcal/mol
  C/C=C1\OC[C@H](F)S[C@H]1F   barrier 62.2 ± 0.8 kcal/mol; energy change -0.8 ± 0.7 kcal/mol
  C/C=C1\OC[C@H](F)S[C@@H]1F   barrier 63.9 ± 0.7 kcal/mol; energy change 0.1 ± 0.7 kcal/mol
  C=C(F)S/C(F)=C(\O)CC   barrier 65.0 ± 0.7 kcal/mol; energy change 8.0 ± 0.7 kcal/mol
  C/C=C1/OC[C@H](F)S[C@@H]1F   barrier 65.0 ± 0.7 kcal/mol; energy change 2.1 ± 0.7 kcal/mol
  C/C=C1/OC[C@H](F)S[C@H]1F   barrier 65.9 ± 0.8 kcal/mol; energy change 1.7 ± 0.7 kcal/mol
  C#CSC(F)C(=O)CC.F   barrier 71.6 ± 0.7 kcal/mol; energy change 27.6 ± 0.7 kcal/mol
  C=C(F)SC(F)/C(O)=C\C   barrier 72.0 ± 0.7 kcal/mol; energy change 9.9 ± 0.7 kcal/mol
  C=CF.CCC(=O)C(F)=S   barrier 72.8 ± 2.1 kcal/mol; energy change 17.4 ± 0.7 kcal/mol
  CC[C@]12OC[C@@]1(F)S[C@H]2F   barrier 73.9 ± 0.7 kcal/mol; energy change 14.4 ± 0.7 kcal/mol
  C=C(F)SC(F)/C(O)=C/C   barrier 76.9 ± 0.7 kcal/mol; energy change 8.2 ± 0.7 kcal/mol